Calculated reactions, lowest barriers found (gas phase, no zero-point energy; reactants and products apart; machine-learned potential)

Reactions of N[SiH](N)CO.O=NCC1CN1
→ NC[C@@H](CN=O)N[Si@H](N)CO: ΔE -28.8 ± 0.8 kcal/mol   barrier 51.3 ± 0.8 kcal/mol
→ N[Si](N)(CO)NCCCN=O: ΔE -60.5 ± 0.8 kcal/mol   barrier 52.8 ± 0.8 kcal/mol
→ CC(CN=O)N[Si](N)(N)CO: ΔE -63.1 ± 0.8 kcal/mol   barrier 60.8 ± 0.9 kcal/mol
→ CC1CN1.N[SiH](CO)NN=O: ΔE -3.2 ± 0.8 kcal/mol   barrier 65.5 ± 0.8 kcal/mol


Reactions of OC1=C(C[SiH3])SCOC1
→ C=C(O)C(=S)C[SiH3].C=O: ΔE 18.0 ± 0.7 kcal/mol   barrier 35.2 ± 0.6 kcal/mol  (retro-[4+2] cycloaddition)
→ C1OCC2=C(C[SiH2]O2)S1.[H][H]: ΔE -10.8 ± 0.6 kcal/mol   barrier 41.6 ± 0.6 kcal/mol  (loss of hydrogen)
→ C=C1SCOCC1=O.[SiH4]: ΔE 23.3 ± 0.6 kcal/mol   barrier 60.4 ± 0.7 kcal/mol
→ O=C1COCSC1C[SiH3]: ΔE -5.9 ± 0.6 kcal/mol   barrier 64.6 ± 0.7 kcal/mol
→ CO/C=C(/O)C(=S)C[SiH3]: ΔE 7.8 ± 0.7 kcal/mol   barrier 86.4 ± 2.1 kcal/mol


Reactions of CCC1CCC=C1S
→ CCC1CCCC1=S: ΔE -2.6 ± 0.6 kcal/mol   barrier 51.1 ± 0.6 kcal/mol
→ CC[C@@H]1CC[C@@H]2S[C@H]12: ΔE -4.0 ± 0.6 kcal/mol   barrier 57.0 ± 2.1 kcal/mol
→ C=C.SC1=CCCC1: ΔE 27.1 ± 0.6 kcal/mol   barrier 60.0 ± 0.6 kcal/mol  (loss of ethylene)
→ CCCCCC=C=S: ΔE 19.7 ± 0.6 kcal/mol   barrier 70.3 ± 0.6 kcal/mol
→ CC.SC1=CCC=C1: ΔE 19.9 ± 0.6 kcal/mol   barrier 79.9 ± 0.6 kcal/mol  (loss of ethane)


Reactions of CN(C)C1(Cl)C=NC1
→ C=N/C=C(/Cl)N(C)C: ΔE -2.2 ± 0.6 kcal/mol   barrier 38.8 ± 0.6 kcal/mol  (ring opening)
→ CN(C)C1(CCl)C=N1: ΔE 14.7 ± 0.6 kcal/mol   barrier 44.4 ± 0.6 kcal/mol
→ CN(C)C1=CN=C1.Cl: ΔE 50.1 ± 0.6 kcal/mol   barrier 45.3 ± 0.6 kcal/mol  (loss of hydrogen chloride)
→ C#N.C=C(Cl)N(C)C: ΔE 0.6 ± 0.6 kcal/mol   barrier 54.9 ± 2.1 kcal/mol  (retro-[2+2] cycloaddition)
→ C=NC.ClC1=CNC1: ΔE 29.9 ± 0.6 kcal/mol   barrier 68.0 ± 0.6 kcal/mol
→ C/N=C1\C=NC1.CCl: ΔE 17.0 ± 0.6 kcal/mol   barrier 77.7 ± 0.6 kcal/mol  (loss of chloromethane)